Calculated reactions and barriers (gas phase, no zero-point energy; reactants and products apart; ±0.03 eV)

CO[CH2:1]C(F)=[O:2].CO[CH:4]=[CH2:3]>>CO/[CH:1]=C(/F)[O:2][CH:4](OC)[CH3:3]
broken C1–H5; formed O2–C4, H5–C3
activation energy 1.70 eV; energy change 0.24 eV

CO[CH2:1]C(F)=[O:2].CO[CH:4]=[CH2:3]>>CO/[CH:1]=C(\F)[O:2][CH:4](OC)[CH3:3]
broken C1–H5; formed O2–C4, H5–C3
activation energy 1.78 eV; energy change 0.23 eV

CO[CH2:1]C(F)=[O:2].CO[CH:4]=[CH2:3]>>CO/[CH:1]=C(\F)[O:2][CH2:3][CH2:4]OC
broken C1–H5; formed O2–C3, H5–C4
activation energy 2.31 eV; energy change 0.69 eV

C=[CH:3]OC.COC[C:1](=O)[F:2]>>C=[C:3](OC)[C:1](=O)COC.[FH:2]
broken C1–F2, C3–H4; formed C1–C3, F2–H4
activation energy 2.96 eV; energy change 0.09 eV

C=CO[CH3:3].COC[C:1](=O)[F:2]>>C=CO[CH2:3][C:1](=O)COC.[FH:2]
broken C1–F2, C3–H4; formed C1–C3, F2–H4
activation energy 3.23 eV; energy change 0.19 eV